Calculated reactions, lowest barriers found (gas phase, no zero-point energy; reactants and products apart; closed-shell steps only; machine-learned potential)

reactant: CC/C(S)=C\CBr
product: Br.C=C/C(S)=C\C
reaction energy: +18.4 ± 0.5 kcal/mol
barrier: 36.2 ± 0.5 kcal/mol

reactant: CC/C(S)=C\CBr
product: Br.C=CC(=S)CC
reaction energy: +15.2 ± 0.5 kcal/mol
barrier: 39.2 ± 0.6 kcal/mol

reactant: CC/C(S)=C\CBr
product: [CH2-]/C=C(\CC)[SH+]Br
reaction energy: +24.4 ± 0.5 kcal/mol
barrier: 48.6 ± 2.1 kcal/mol

reactant: CC/C(S)=C\CBr
product: CCC(=S)CCBr
reaction energy: -3.5 ± 0.5 kcal/mol
barrier: 53.2 ± 0.5 kcal/mol


reactant: C=NOSCO.ONCC=C=S
product: C=NOSCOC(=S)CCNO
reaction energy: -31.8 ± 0.8 kcal/mol
barrier: 47.5 ± 0.8 kcal/mol